Computed barriers for different R in [R]CS with furan (addition) (gas phase, no zero-point energy; relative to separate molecules; lowest routes found; ±0.03 eV)

R = methylsulfonyl: CS(=O)(=O)CS.c1ccoc1 → CS(=O)(=O)CSC1CC=CO1

| R | barrier (eV) | reaction energy (eV) |
|---|---|---|
| methylsulfonyl | 1.88 | -0.14 |
| chloro | 2.00 | -0.33 |
| H | 2.17 | -0.28 |
| ethyl | 2.18 | -0.26 |
| 2-oxopropyl | 2.19 | -0.23 |
| methoxymethyl | 2.22 | -0.23 |
| aminomethyl | 2.28 | -0.24 |